Loss of formaldehyde, calculated (electronic energies, gas phase; products apart; closed-shell steps only; machine-learned potential)

(barrier, reaction energy; kcal/mol)
- CC1(Br)N2CCP1CO2 → C=O.CC1(Br)N2CCP21: 41 ± 2, 14 ± 1
- C/C=C1\CO[SiH2]NC1OC → C=O.CCC1=CN[SiH2]OC1: 43 ± 1, 11 ± 1
- O=C(O)CC1CCC=C1CCO → C=C1CCCC1CC(=O)O.C=O: 47 ± 1, 23 ± 1
- CCCC(O)(OCO)SC → C=O.CCCC(O)(O)SC: 48 ± 1, 17 ± 1
- COC1C=CCC1 → C1=CCCC1.C=O: 49 ± 1, 11 ± 1
- O=CC1CCC=C1B(O)O → C=O.OB(O)C1=CCC=C1: 61 ± 1, 30 ± 1
- CO[SiH](C)/C(Cl)=C(/C)CCO → C=O.CO[SiH](C)C(Cl)=C(C)C: 92 ± 1, 21 ± 1
- OCCC1=CCCC1B(O)O → C=O.CC1=CCCC1B(O)O: 93 ± 1, 17 ± 1
- O=C(O)CC1CCC=C1CCO → C=O.CC1=CCCC1CC(=O)O: 98 ± 1, 19 ± 1
- CCNC(CCO)C(C)=O → C=O.CCNC(C)C(C)=O: 98 ± 1, 19 ± 1